Loss of hydrogen, calculated barrier (gas phase, no zero-point energy; closed-shell steps only)

barrier in kcal/mol
- CN(N)CCS → CN1CCSN1.[H][H]: 85.8 ± 0.4
- OC[SiH2]Cl → O=C[SiH2]Cl.[H][H]: 97.7 ± 0.3
- C/C=C(\F)C(O)O → C=CC(F)=C(O)O.[H][H]: 87.8 ± 0.5
- C=C1CCS[SiH2]O1 → C=C1C[C@H]2S[Si@H]2O1.[H][H]: 78.7 ± 0.5
- C/C=C(/C)NCC → C=C/C(C)=N/CC.[H][H]: 63.2 ± 0.5
- [SiH3]NCCCCCl → [H][H].[SiH3]/N=C/CCCCl: 103.0 ± 0.5
- NCC(OCO)PN → NCC1OCOP1N.[H][H]: 72.7 ± 0.6
- C[BH2-]/[NH+]=C\OC(F)(F)F → CB/N=C\OC(F)(F)F.[H][H]: 39.2 ± 0.6
- OC[SiH2]Cl → Cl[SiH]1CO1.[H][H]: 63.8 ± 0.3
- CN(C)[SiH2]N(C)CO → CN(C)[SiH2]N(C)C=O.[H][H]: 77.5 ± 0.6
- SC1C=NC[SiH2]1 → C1=NC[Si@H]2S[C@@H]12.[H][H]: 60.5 ± 0.4
- CC1=C(S)NCCN1 → C=C1NCCNC1=S.[H][H]: 52.4 ± 0.7